Calculated reactions, lowest barriers found (gas phase, no zero-point energy; products apart; machine-learned potential)

reactant: N#CC1C=C(C2CCC2)C1
product: C=C(/C=C/C#N)C1CCC1
reaction energy: -10.5 ± 0.7 kcal/mol
barrier: 33.9 ± 0.7 kcal/mol

reactant: N#CC1C=C(C2CCC2)C1
product: C#N.C1=CC(=C2CCC2)C1
reaction energy: 32.5 ± 0.7 kcal/mol
barrier: 79.2 ± 0.7 kcal/mol

reactant: N#CC1C=C(C2CCC2)C1
product: C#CC1CCC1.C=CC#N
reaction energy: 32.4 ± 0.7 kcal/mol
barrier: 83.0 ± 2.1 kcal/mol

reactant: N#CC1C=C(C2CCC2)C1
product: C#N.C1=CC(C2CCC2)=C1
reaction energy: 65.9 ± 0.7 kcal/mol
barrier: 93.0 ± 0.7 kcal/mol